Computed reactions and their energies (gas phase, electronic energies; products apart; closed-shell steps only; ±0.6 kcal/mol)

**CCO[C@@]12[C]OC[C@@H]1O2**
* C1C[C@H]2OC[C@@H]3O[C@@]32O1, ΔE -52.1 kcal/mol
* CCOC1=CCOC1=O, ΔE -84.5 kcal/mol
* CCOC#COCC=O, ΔE -4.4 kcal/mol
* C1C[C@@H]2OC[C@@H]3O[C@]23O1, ΔE -44.1 kcal/mol

* * *

**C[C@@]1(CS)CN=C[C@H]1O**
* C[C@]12CSN(C[C@H]1O)C2, ΔE 1.9 kcal/mol
* CC1(CS)C=CN=C1.O, ΔE 11.6 kcal/mol  (loss of water)
* CC1(CO)CN=CSC1, ΔE -2.3 kcal/mol
* [C-]#[N+]CC(C)(CO)CS, ΔE 16.4 kcal/mol
* C=S.C[C@H]1CN=C[C@H]1O, ΔE 30.1 kcal/mol
* C=NCC(C)(C=O)CS, ΔE 12.8 kcal/mol
* CC(CS)C/N=C\C=O, ΔE 15.4 kcal/mol